Calculated relative energies of isomers, kcal/mol (gas phase, no zero-point energy; best shapes found; from a machine-learned potential, ±0.5 kcal/mol)

O=C1CCOC1 < OC1=COCC1 < O=CC1(O)CC1 < CCOC=C=O
0, 13, 14, 30

---

NC1=CC(O)N=C1 < NC1=CC=[N+]([O-])C1 < NC1=CC2ON2C1
0, 34, 44